Calculated reactions, lowest barriers found (gas phase, no zero-point energy; products apart, ions in contact; closed-shell steps only)

product, reaction energy, barrier (kcal/mol)

CSC(=S)C#N
[C-]#[N+]C(=S)SC	20.7 ± 0.4	56.5 ± 0.4
C=S.N=C=C=S	68.6 ± 2.0	68.6 ± 0.5
C=[S+]C([S-])=C=N	50.5 ± 2.0	72.9 ± 2.1
[S-]C1=C=[NH+]CS1	31.4 ± 0.4	77.0 ± 0.4

---

C[C@@H]1CON[C@]1(C)Cl
CC1=NOCC1C.Cl	3.2 ± 0.6	21.1 ± 0.6
C=C1NOCC1C.Cl	21.0 ± 0.6	26.3 ± 0.6
C[C@H]1NOC[C@@]1(C)Cl	1.2 ± 0.6	58.3 ± 0.6
CC1=C(C)N[OH+]C1.[Cl-]	47.9 ± 0.6	79.4 ± 0.6

---

C=CC(COC)OC#N
COC/C=C/CN=C=O	-24.4 ± 0.6	18.8 ± 0.6
C=C=CCOC.N=C=O	3.2 ± 0.6	45.1 ± 0.6
COC[C@@H]1C[C@H]1N=C=O	-18.6 ± 0.6	49.3 ± 0.6

---

C/C=C/C1=C(CC)CCSC1
CC[C@@]12CCSCC1=C[C@H]2C	11.5 ± 0.8	48.4 ± 0.8
C=C(/C=C/C)C(=C)CC.C=S	46.9 ± 0.8	53.4 ± 0.8
C=C/C(CC)=C(/C=C/C)CS	17.7 ± 0.8	73.0 ± 0.8
C/C=C/C(C=S)=C(CC)CC	16.9 ± 0.8	79.7 ± 2.1
CC/C=C1/CS[C@@H]2C[C@]12CC	12.8 ± 0.8	82.8 ± 0.8
C[C@@H]1C=C2CSCC[C@H]2CC1	-18.1 ± 0.8	84.1 ± 2.1

---

O/C=C(\F)OCCO
C=CO.O=C(F)CO	-13.2 ± 0.6	37.8 ± 0.6
OCC1(F)OCCO1	-26.4 ± 0.6	53.5 ± 0.6
O[C@@H]1OCCO[C@H]1F	-21.6 ± 0.6	68.3 ± 0.6
C=CO/C(F)=C/O.O	11.0 ± 0.6	74.9 ± 0.6
C=O.CO/C(F)=C/O	21.3 ± 0.6	91.6 ± 0.6

---

C=C(C)SC(C)C(C)C
CC(C)=S.CC=C(C)C	16.9 ± 0.6	46.2 ± 0.6
C=CC(C)C.CC(C)=S	20.0 ± 0.6	46.6 ± 0.7
C=C(C)S.C=CC(C)C	24.4 ± 0.6	67.1 ± 0.6
C=C(C)C[C@@H](C)[C@H](C)S	0.5 ± 0.6	102.3 ± 0.6